Partners for NC[SiH3]: lowest computed barriers found (gas phase, electronic energies; reactants and products apart; closed-shell steps only; from a machine-learned potential, ±0.5 kcal/mol)

hydroxyborane: [BH3-][OH+][SiH2]CN, barrier 13.5 kcal/mol, ΔE -4.1 kcal/mol
nitrone: CN(C)O[SiH2]CN, barrier 14.2 kcal/mol, ΔE -51.9 kcal/mol
1,3-butadiene: C/C=C\C[SiH2]CN, barrier 32.6 kcal/mol, ΔE -31.7 kcal/mol
2-methoxybutadiene: C/C=C(\C[SiH2]CN)OC, barrier 33.9 kcal/mol, ΔE -29.6 kcal/mol
isoprene: C/C=C(/C)C[SiH2]CN, barrier 34.1 kcal/mol, ΔE -31.6 kcal/mol
dimethylamine: CN(C)[SiH2]CN.[H][H], barrier 34.9 kcal/mol, ΔE -8.4 kcal/mol
furan: NC[SiH2]C1C=CCO1, barrier 36.2 kcal/mol, ΔE -6.5 kcal/mol
ethanol: CCO[SiH2]CN.[H][H], barrier 37.0 kcal/mol, ΔE -19.3 kcal/mol
methylamine: CN[SiH2]CN.[H][H], barrier 38.9 kcal/mol, ΔE -8.0 kcal/mol
pyrrole: NC[SiH2]C1C=CCN1, barrier 40.9 kcal/mol, ΔE 1.4 kcal/mol
pyridine: NC[SiH2]C1C=CCN=C1, barrier 41.6 kcal/mol, ΔE 0.5 kcal/mol
hydrogen cyanide: N=CNC[SiH3], barrier 49.6 kcal/mol, ΔE -16.8 kcal/mol
methyl vinyl ether: COCC[SiH2]CN, barrier 49.8 kcal/mol, ΔE -27.8 kcal/mol
trimethylamine: C.CN(C)[SiH2]CN, barrier 80.5 kcal/mol, ΔE -28.1 kcal/mol